Calculated barriers (gas phase, electronic energies; from a machine-learned potential)

Start: CN1C(=O)CN1S
1. C=NS.CN=C=O; barrier 35.7 ± 2.1 kcal/mol
2. C[NH+]1C(=O)CN1[S-]; barrier 38.3 ± 0.5 kcal/mol
3. C=[N+]([S-])N(C)C=O; barrier 59.4 ± 0.5 kcal/mol
Start: C=C(P)C(N)(N=S)C(N)N
1. C=C(P)/C(N)=N/S.N=CN; barrier 10.6 ± 2.1 kcal/mol
2. C=C([PH-])C(N)([NH+]=S)C(N)N; barrier 23.7 ± 2.1 kcal/mol
3. C#CP.N/C(=N\S)C(N)N; barrier 36.3 ± 2.1 kcal/mol
4. C=C(P)C(N)(C=N)N=S.N; barrier 59.6 ± 2.1 kcal/mol
Start: CCC(C)C=C=CONCl
1. C#CCC(C)CC.O=NCl; barrier 31.1 ± 0.8 kcal/mol
2. C#C[C@H](Cl)[C@H](C)CC.N=O; barrier 45.5 ± 0.7 kcal/mol
3. C=C=CC(C)CC.O=NCl; barrier 48.9 ± 2.1 kcal/mol
4. C#CCONCl.C/C=C/C; barrier 57.5 ± 0.7 kcal/mol
5. C#CCONCl.C=CCC; barrier 65.6 ± 0.7 kcal/mol